[1,5] hydrogen shift: 5 computed examples (gas phase, electronic energies; closed-shell steps only; from a machine-learned potential, ±0.6 kcal/mol)

(barrier, reaction energy; kcal/mol)
CSC1=C(C)C=C(C)C1 | C=C1C=C(C)C(SC)C1 | 72.9 | 1.9
CC(=O)C1=C(S)N1 | C/C(O)=C1\NC1=S | 14.0 | -16.5
CC1=NCCC(CP)=C1N | CC1=C(N)C(CP)=CCN1 | 51.9 | 8.2
N=C(F)C1=C(SN)C1 | NSC1=CC/1=C(\N)F | 77.5 | 21.9
C/C=C(/C(=S)CBr)C(C)SC | C=C/C(=C(\S)CBr)C(C)SC | 49.3 | 3.6